Calculated reactions, lowest barriers found (electronic energies, gas phase; reactants and products apart; closed-shell steps only; ±0.8 kcal/mol)

# CCCN=C=S.S=C1CON1
1. CCCNC(=S)SC1=CON1; barrier 40.1 kcal/mol, ΔE = -5.3 kcal/mol
2. CCCN(C=S)SC1=CON1; barrier 54.6 kcal/mol, ΔE = 10.7 kcal/mol

* * *

# CC(C)C1COC=C(S)C1=O
1. C=CC(C)C.O=C=C(S)C=O; barrier 57.2 kcal/mol, ΔE = 34.8 kcal/mol
2. CC(C)C1COCC(=S)C1=O; barrier 65.7 kcal/mol, ΔE = 12.4 kcal/mol
3. CC(C)C1=C(O)C(S)=COC1; barrier 70.1 kcal/mol, ΔE = 12.8 kcal/mol
4. CC(C)C(=C=O)CO/C=C/S; barrier 84.0 kcal/mol, ΔE = 33.4 kcal/mol